Isomers, calculated energies in kcal/mol (electronic energies, gas phase; best shapes found; machine-learned potential)

C=NC(=C)C(=O)F  0.0
O=C1CN=C1CF  19.6 ± 0.5
C=NC(=C=O)CF  20.7 ± 0.5

---

CS(=O)(=O)CS(=O)(=O)O  0.0
COS(=O)(=O)CS(=O)O  19.3 ± 0.6
CS(=O)(O)=CS(=O)(=O)O  36.3 ± 0.6
CS(=O)(=O)C=S(=O)(O)O  37.8 ± 0.6
C=S(=O)(O)CS(=O)(=O)O  43.9 ± 0.6

---

O=C1C[C@@H]2CC[C@](CF)(C1)C2  0.0
OC1=C[C@@H]2CC[C@](CF)(C1)C2  10.3 ± 0.8
OC1=C[C@@]2(CF)CC[C@@H](C1)C2  10.3 ± 0.8
CCC1(CF)CC=CC(=O)C1  12.8 ± 0.8
C[C@@]1(CF)CC[C@@H](C=C=O)C1  24.2 ± 0.8
C=C(O)CC1(CF)CC=CC1  28.6 ± 0.8
C=C(O)CC1CC=C(CF)C1  29.5 ± 0.8

---

CC(=O)C/C=C/C(=O)O  0.0
C/C(O)=C\C=C\C(=O)O  3.0 ± 0.4
C[C@@H]1C=C[C@@H](C(=O)O)O1  7.7 ± 0.4
CC(=O)CC=C=C(O)O  42.1 ± 0.4

---

CC(=O)/C(C)=N\N  0.0
C=C(NN)C(C)=O  8.6 ± 0.5
C/C([O-])=C(/C)[NH+]=N  15.0 ± 0.5
C=C([O-])/C(C)=[NH+]/N  31.8 ± 0.5

---

CNC(F)(F)OC  0.0
C[NH+](C)C([O-])(F)F  2.3 ± 0.5
COC(C)(F)NF  50.0 ± 0.5

---

ClC1=N[C@@]2(Cl)C[C@H](CO2)O1  0.0
C=C(N=C(Cl)Cl)OCC=O  28.1 ± 0.7
ClC1(Cl)N=C2CC(CO2)O1  49.6 ± 0.7

---

C=N/C(=N\C)C(=C)CO  0.0
C=N/C(=N/C)C(=C)CO  3.9 ± 0.7
C=C(CO)C1=NCN1C  7.6 ± 0.7

---

C=C1[C@@H]2S[C@@]1(O)[C@H](C)C2=O  0.0
C=C1C(=O)[C@@H](C)[C@]1(O)C=S  10.5 ± 0.7
C=C=C1O[C@@H](S)C(=O)[C@H]1C  17.2 ± 0.7
C=C=C(O)C(C)C(=O)C=S  26.4 ± 0.7

---

C=N/C(C)=C(/O)C=N  0.0
C/C=N/CC(=O)C=N  2.6 ± 0.6
C=N/C(C)=C(\O)C=N  3.0 ± 0.6
C/N=C(/C)C(=O)C=N  5.5 ± 0.6
CC1=NCC1(O)C=N  10.4 ± 0.6
C=C=NC/C(O)=C/N  19.0 ± 0.6
C[C@@]12N=C[C@]1(O)[C@@H]2N  42.9 ± 0.6
C=C1N2C[C@@]1(O)[C@@H]2N  49.4 ± 0.6